Isomers by computed energy, kJ/mol (electronic energies, gas phase; best shapes found; ±3 kJ/mol)

C=C1O[SiH2]CC1O  0
O=C1C[SiH2]CC1O  40
OC1=C[SiH2]CC1O  67
OC1=C(O)C[SiH2]C1  69
C[SiH2]CC(=O)C=O  71

C#CCCCCC(F)F  0
C=C1CC1CCC(F)F  19
C#CCCCC(F)CF  33

CC#CC(O)/N=C/CC  0
CC#CC(O)N/C=C/C  13
C/C=C1/OC1/N=C/CC  20
C/C=C/N1/C(=C/C)C1O  43

CC1(C#N)CCCCC1=S  0
CN=C=C1CCCCC1=S  110
SC1=C(C2=NC2)CCCC1  150
C=CCCC(S)=C=C=NC  276